Loss of formaldehyde, calculated (gas phase, electronic energies; products apart; closed-shell steps only; ±0.6 kcal/mol)

(barrier, reaction energy; kcal/mol)
C=CC(O)(CO)CBr>>C=CC(O)CBr.C=O  99.5  22.7
COP(OC)OCBr>>C=O.COPOCBr  72.6  43.0
C=CCC(=O)N(C)OCO>>C=CCC(=O)N(C)O.C=O  53.6  15.4
COP(OC)OCN>>C=O.COPOCN  82.9  44.8
NC(O)(CCCO)B(O)O>>C=O.CCC(N)(O)B(O)O  92.7  19.0
CCO/C(F)=C(\F)COC>>C=C(F)C(F)OCC.C=O  49.2  3.3